Calculated relative energies of isomers, kcal/mol (gas phase, electronic energies; best shapes found; from a machine-learned potential, ±0.6 kcal/mol)

CS(=O)(=O)CSCCO  0.0
CS(=O)(=O)COCCS  10.3
CS(=O)(O)=CSCCO  36.9
C=S(=O)(O)CSCCO  45.4

N#C/C=C\C=C/B(O)O  0.0
N#CCC1=CC1B(O)O  39.0
OB(O)[C@@H]1C=C1[C@H]1C=N1  82.6